Calculated reactions, lowest barriers found (gas phase, no zero-point energy; ±0.03 eV)

reaction, barrier, reaction energy (eV)
C=C(S)/C(S)=C(/C)C#CBr>>C=C1SC1(S)C(C)=C=CBr  1.38  0.15